Isomers by computed energy, kJ/mol (electronic energies, gas phase; best shapes found)

isomer,energy
C=C1C=CC(C)(CO)C1=O,0
C=C(C)C(=O)C(=C)CC=O,52 ± 2
C=C1C[C@@H]2OC[C@]2(C)C1=O,54 ± 2
C[C@@]12C(=O)[C@@]3(C)C[C@@H]1O[C@@H]23,127 ± 2
C=C(C=O)CC1OC=C1C,158 ± 2

---

isomer,energy
NC(=O)CC1OCC=CCC1=O,0
C=CCCC(=O)C(=O)CC(N)=O,0
C=CCCC1(O)OC(N)=CC1=O,21 ± 4
C=CCCC(=O)C(=O)CC(=N)O,56 ± 4

---

isomer,energy
CC1=CC(=O)C(C)(O)C1,0
C=C1CC(=O)C(C)(O)C1,37 ± 2
C=C(C)/C=C(\O)C(C)=O,56 ± 2
C=C(C)CC(=O)C(C)=O,65 ± 2
C=C1OCC(C)CC1=O,70 ± 2
C=C(C)C(C=O)C(C)=O,82 ± 2
C=C(C)/C=C(/O)C(C)=O,86 ± 2
C=C(C)/C=C1/OC1(C)O,191 ± 2

---

isomer,energy
O=C1OCC(F)N=C1O,0
O=COC/C=N\C(=O)F,11 ± 3
O=C1OCC=NC1(O)F,17 ± 3
O=C1OCC(O)N=C1F,26 ± 3
N=CCOC(=O)C(=O)F,32 ± 3

---

isomer,energy
N/C=C1\NN=C1O,0
N=NC(O)=C=CN,48 ± 2
[NH-]C=C=C(O)N=[NH2+],191 ± 9
N=NC([O-])=C=C[NH3+],199 ± 2

---

isomer,energy
CC1=C(O)CCN1,0
C[C@@]12NCC[C@@H]1O2,23 ± 2
CCNC(C)=C=O,66 ± 2